Computed reactions, easiest found (electronic energies, gas phase; relative to separate molecules; products apart, ions in contact; closed-shell steps only; from a machine-learned potential)

# C/C(Cl)=C(\N)C(C)(C)N

| product | reaction energy (eV) | barrier (eV) |
|---|---|---|
| CC(Cl)C(=N)C(C)(C)N | -0.23 ± 0.03 | 2.59 ± 0.03 |
| C/C(Cl)=C\N.CC(C)=N | 0.67 ± 0.03 | 3.30 ± 0.03 |
| C=C(C)/C(N)=C(/C)Cl.N | 0.64 ± 0.03 | 3.40 ± 0.03 |

* * *

# CCC[C@H](C)S[C@@H](O)C(=O)O

| product | reaction energy (eV) | barrier (eV) |
|---|---|---|
| CCCC(C)S.O=CC(=O)O | 0.81 ± 0.03 | 2.22 ± 0.03 |
| CCC[C@H](C)S[C@H]1OC1(O)O | 1.30 ± 0.03 | 2.32 ± 0.03 |
| CCCC(C)SC=O.O.[C-]#[O+] | 0.81 ± 0.03 | 2.50 ± 0.03 |
| C=CCCC.O=C(O)C(O)S | 1.08 ± 0.03 | 2.98 ± 0.03 |
| CCCC(C)SC(O)=C(O)O | 0.92 ± 0.03 | 3.19 ± 0.03 |

* * *

# CCNC(C)C(=O)C(=N)O

| product | reaction energy (eV) | barrier (eV) |
|---|---|---|
| CCNC(C)C(=O)C(N)=O | -0.55 ± 0.03 | 1.62 ± 0.03 |
| CCNC(C)C(=O)C#N.O | 0.72 ± 0.03 | 3.02 ± 0.03 |
| C/C=[NH+]/C(C)/C([O-])=C(/N)O | 2.13 ± 0.03 | 3.09 ± 0.09 |
| CC.CC(=N)C(=O)C(=N)O | 0.68 ± 0.03 | 3.92 ± 0.09 |

* * *

# C/C=N\[C]C1=CC1CN

| product | reaction energy (eV) | barrier (eV) |
|---|---|---|
| C/C=N\C1=C=CC1CN | 0.67 ± 0.09 | 1.11 ± 0.09 |
| [C-]#[N+][C@H](C)[C@H](C#C)CN | -1.98 ± 0.03 | 1.85 ± 0.03 |
| CC/N=C1\NCC2C=C12 | -1.24 ± 0.03 | 2.01 ± 0.09 |
| CCN=C=C=C/C=C\N | -2.18 ± 0.03 | 2.27 ± 0.09 |
| NCC1=C=C1.[C-]#[N+]CC | 0.75 ± 0.03 | 2.42 ± 0.03 |
| C/C=N\[C][C@]12C[C@H]1[C@@H]2N | -0.53 ± 0.03 | 2.49 ± 0.03 |
| C=C.N#CC1=CC1CN | -0.84 ± 0.03 | 3.15 ± 0.09 |

* * *

# C=C1C=CC=N1.CCC(C)N=S

| product | reaction energy (eV) | barrier (eV) |
|---|---|---|
| C=C1C=CC[N-]1.CCC(C)=[N+]=S | 0.44 ± 0.09 | 1.63 ± 0.09 |

* * *

# CCC(CO)=C(C)C

| product | reaction energy (eV) | barrier (eV) |
|---|---|---|
| C=C(C)C(=C)CC.O | 0.33 ± 0.01 | 2.84 ± 0.02 |
| CCC1(C(C)C)CO1 | 0.34 ± 0.01 | 3.02 ± 0.01 |
| C=O.CCC=C(C)C | 0.79 ± 0.01 | 3.58 ± 0.01 |
| C.C=C(C)C(=C)CO | 0.75 ± 0.01 | 3.64 ± 0.09 |